Isomers, calculated energies in eV (gas phase, electronic energies; best shapes found; machine-learned potential, ±0.03 eV)

| isomer | energy |
|---|---|
| CB1OC(=N)S/C1=C/Cl | 0.00 |
| CB(O)/C(=C\Cl)N=C=S | 0.12 |
| CB(O)/C(=C\Cl)SC#N | 0.39 |
| C/[B-](O)=C1/S[C][NH+]=C1Cl | 0.49 |
| CB(O)/N=C1/S/C1=C/Cl | 0.76 |

---

| isomer | energy |
|---|---|
| C/C=N\CC(=O)OCC | 0.00 |
| CCO[C@@H]1C=N[C@H](C)O1 | 0.35 |
| C=CN1CC1(O)OCC | 1.75 |